Loss of chloromethane, calculated barrier and reaction energy (gas phase, electronic energies; products apart; closed-shell steps only)

barrier, reaction energy in eV
C=C1CSCC1(Cl)OC → C=C1CSCC1=O.CCl: 2.98 ± 0.03, 0.07 ± 0.03
CC(CCl)NCC=O → C/C=N\CC=O.CCl: 4.55 ± 0.02, 0.91 ± 0.02
C=C(NC)C(C)(CF)CCl → C=C(CF)C(=C)NC.CCl: 3.72 ± 0.09, 1.04 ± 0.03
CNC(F)=C=CCCl → C#C/C(F)=N/C.CCl: 3.24 ± 0.03, 0.69 ± 0.02